[R]CC(=O)O with hydrogen chloride: computed barriers against R (electronic energies, gas phase; reactants and products apart; lowest routes found; ±0.6 kcal/mol)

R = acetamido: CC(=O)NCC(=O)O.Cl → CC(=O)NCC(=O)Cl.O

R,barrier / kcal/mol,reaction energy / kcal/mol
4-methoxyphenyl,29,8
cyclopropyl,30,8
isopropyl,30,9
acetamido,30,10
4-cyanophenyl,31,9
isopropenyl,31,9
methoxy,31,8
silyl,31,9
bromo,31,9
amino,31,8
H,32,9
propynyl,33,9
methoxycarbonyl,34,10